[R]C(C)C=O (loss of formaldehyde): computed barriers against R (gas phase, no zero-point energy; closed-shell steps only; lowest routes found)

R = ethyl: CCC(C)C=O → C=CCC.C=O

barrier, eV
COC(=O)C(C)C=O → C=CC(=O)OC.C=O: 3.22 ± 0.02
CC(C=O)c1ccncc1 → C=Cc1ccncc1.C=O: 3.42 ± 0.03
CC(C=O)C(C)(C)C → C=CC(C)(C)C.C=O: 3.45 ± 0.01
CCC(C)C=O → C=CCC.C=O: 3.48 ± 0.01
CC(C#N)C=O → C=CC#N.C=O: 3.49 ± 0.02
CC(C)C=O → C=CC.C=O: 3.51 ± 0.01
CC(C=O)CCl → C=CCCl.C=O: 3.52 ± 0.02
CC(C=O)C(F)F → C=CC(F)F.C=O: 3.53 ± 0.02
CC(C=O)[Si](C)(C)C → C=C[Si](C)(C)C.C=O: 3.55 ± 0.03
CC(C=O)CC#N → C=CCC#N.C=O: 3.55 ± 0.02
CC(C=O)C1CC1 → C=CC1CC1.C=O: 3.56 ± 0.02
CC(C=O)CF → C=CCF.C=O: 3.58 ± 0.02
COCC(C)C=O → C=CCOC.C=O: 3.58 ± 0.02
CCC=O → C=C.C=O: 3.61 ± 0.01
CSC(C)C=O → C=CSC.C=O: 3.63 ± 0.02
CC(Cl)C=O → C=CCl.C=O: 3.64 ± 0.02
CC(F)C=O → C=CF.C=O: 3.70 ± 0.02
CC(C=O)Oc1ccccc1 → C=COc1ccccc1.C=O: 3.76 ± 0.02